Loss of ethane, calculated barrier and reaction energy (electronic energies, gas phase; products apart; closed-shell steps only; ±0.6 kcal/mol)

(barrier, reaction energy; kcal/mol)
- CCC(=O)C(=N)COO → CC.N=C1COOC1=O: 73.7, +7.0
- CCC1NC=C(C)N1 → CC.Cc1c[nH]cn1: 78.3, -11.0
- C=NN(CO)C(O)CC → C=NN(C=O)CO.CC: 89.9, +1.9
- C=C1CCON=C1C(O)CC → C=C1CCON=C1C=O.CC: 91.8, +14.0
- CCC[Si](C)(C)CC → CC.CCC=[Si](C)C: 92.9, +49.8
- C=C(F)CC(O)CC → C=C(F)CC=O.CC: 93.8, +16.1
- CCC(N)(NCCCl)OCO → CC.N/C(=N/CCCl)OCO: 94.0, +6.0
- CC[C@](N)(O)C[C@H](C)Br → CC.CC(Br)CC(=N)O: 96.4, +8.3
- CCSN1[C@H](C)CO[C@H]1CC → CC.CCSN1[CH-][O+]=CC1C: 96.4, +69.0
- CCC(N)(NCCCl)OCO → CC.N=C(NCCCl)OCO: 97.9, +4.6
- CCC1(C)NCCC=C1F → CC.CC1=NCCC=C1F: 100.3, +14.3
- CCC(C)(CC)CCBr → C/C=C(/C)CCBr.CC: 113.4, +19.3